Computed reactions, easiest found (electronic energies, gas phase; products apart; machine-learned potential, ±3 kJ/mol)

Start: CC(C)(F)O/C(=C/N)CCl

| product | barrier (kJ/mol) | reaction energy (kJ/mol) | kind |
|---|---|---|---|
| C=C(C)O/C(=C/N)CCl.F | 207 | 86 | loss of hydrogen fluoride |
| C=C(C)F.NCC(=O)CCl | 229 | 72 |  |
| C=C(C)F.N/C=C(/O)CCl | 291 | 106 |  |
| CC(C)=O.N/C=C(/F)CCl | 334 | 60 | loss of acetone |

Start: C=C(CSC)N(C=S)CN

| product | barrier (kJ/mol) | reaction energy (kJ/mol) | kind |
|---|---|---|---|
| C=C(C)N(C=S)CN.C=S | 179 | 107 |  |
| C=C(CSC)NC=S.C=N | 210 | 87 |  |
| C=N.CSC/C(C)=N\C=S | 213 | 100 |  |
| C=N.CSC/C(C)=N/C=S | 219 | 98 |  |
| CSCC1CNCN1C=S | 323 | -37 |  |

Start: C=CC(C=O)OC=N

| product | barrier (kJ/mol) | reaction energy (kJ/mol) | kind |
|---|---|---|---|
| C=C[C@H]1OC=N[C@H]1O | 175 | -38 |  |
| O=C/C=C/CNC=O | 177 | -83 | [3,3] sigmatropic shift |
| C#N.C=CC(O)C=O | 278 | 45 | loss of hydrogen cyanide |
| O=C/C=C\CNC=O | 291 | -78 | [3,3] sigmatropic shift |
| C=C/C(=C\O)OC=N | 302 | 31 | [1,3] hydrogen shift |
| C[C@H]1N=CO[C@H]1C=O | 322 | -66 |  |
| C[C@H]1N=CO[C@@H]1C=O | 333 | -70 |  |